Substituent effects on [R]C(C)=N with dimethylamine (addition), computed (gas phase, no zero-point energy; relative to separate molecules; lowest routes found; machine-learned potential, ±0.6 kcal/mol)

R = cyanomethyl: CC(=N)CC#N.CNC → CN(C)C(C)(N)CC#N

barrier, reaction energy (kcal/mol)
R = H, 36.3, -17.1
R = difluoromethyl, 36.3, -15.9
R = cyanomethyl, 38.4, -15.9
R = dimethylphosphino, 38.4, -12.5
R = ethyl, 41.3, -12.6
R = dimethylamino, 44.4, -5.7